Retro-[2+2] cycloaddition: 12 computed examples (gas phase, electronic energies; products apart; closed-shell steps only; from a machine-learned potential)

reaction energy, barrier in eV
CC1(CS)NCO1 | C=O.CC(=N)CS | +0.24 ± 0.02 | 1.70 ± 0.02
C[C@@]12[BH2-][NH2+][C@]1(N)C(=S)O2 | CC1=C(N)[NH2+][BH2-]1.O=C=S | -0.41 ± 0.03 | 1.05 ± 0.03
CCC1(C)C[SiH2]C1 | C=C(C)CC.C=[SiH2] | +2.07 ± 0.02 | 2.76 ± 0.02
C/C=C(\F)C1(CS)CCN1 | C/C=C(\F)C(=N)CS.C=C | +0.47 ± 0.03 | 2.31 ± 0.09
C[C@@]1(C(F)=C=O)CO[C@@H]1Br | C/C(=C/Br)C(F)=C=O.C=O | +0.46 ± 0.03 | 2.96 ± 0.09
O=NC(=S)/N=C1\CCO1 | C=C.O=C=NC(=S)N=O | -0.08 ± 0.03 | 2.08 ± 0.03
CC(C)C1(C)PCC1=O | C=C=O.CC(=P)C(C)C | +1.50 ± 0.03 | 2.38 ± 0.03
CC[C@@H](ON)[C@H]1OC[C@H]1O | C=O.CCC(/C=C\O)ON | +0.62 ± 0.03 | 3.16 ± 0.03
N=C1C=C(C2CC2)S1 | C#CC1CC1.N=C=S | +0.95 ± 0.02 | 2.73 ± 0.02
CC1(CS)NCO1 | C=N.CC(=O)CS | +0.09 ± 0.02 | 1.87 ± 0.02
CCN1[C@@H](C)C[C@@]1(C)CBr | C/C=N\CC.C=C(C)CBr | +0.80 ± 0.03 | 2.71 ± 0.09
C=C(C)C1=CC(Br)O1 | C#CC(=C)C.O=CBr | +0.60 ± 0.02 | 2.85 ± 0.02